Easiest reactions found, calculated (electronic energies, gas phase; products apart; machine-learned potential)

Reactant: C#C[C@@](C)(S)C[C@](C)(F)Cl
Product: C#CC(C)(S)/C=C(/C)F.Cl
Barrier: 223 ± 3 kJ/mol
Reaction energy: 82 ± 3 kJ/mol

Reactant: C#C[C@@](C)(S)C[C@](C)(F)Cl
Product: C#CC(C)(S)CC(=C)F.Cl
Barrier: 224 ± 3 kJ/mol
Reaction energy: 81 ± 3 kJ/mol

Reactant: C#C[C@@](C)(S)C[C@](C)(F)Cl
Product: C=C1S[C@@]1(C)C[C@](C)(F)Cl
Barrier: 265 ± 3 kJ/mol
Reaction energy: -66 ± 3 kJ/mol

Reactant: C#C[C@@](C)(S)C[C@](C)(F)Cl
Product: C#CC(C)(S)CC(=C)Cl.F
Barrier: 267 ± 3 kJ/mol
Reaction energy: 66 ± 3 kJ/mol

Reactant: C#C[C@@](C)(S)C[C@](C)(F)Cl
Product: C#CC(C)(S)/C=C(/C)Cl.F
Barrier: 268 ± 3 kJ/mol
Reaction energy: 65 ± 3 kJ/mol

Reactant: C#C[C@@](C)(S)C[C@](C)(F)Cl
Product: C#CC(C)=S.CC(C)(F)Cl
Barrier: 325 ± 9 kJ/mol
Reaction energy: 59 ± 3 kJ/mol

Reactant: C#C[C@@](C)(S)C[C@](C)(F)Cl
Product: CC1=C(S)CCC(F)(Cl)C1
Barrier: 333 ± 3 kJ/mol
Reaction energy: -173 ± 3 kJ/mol